[R]CC=O with phosphine (addition): calculated barriers for 10 substituents R (gas phase, electronic energies; relative to separate molecules; closed-shell steps only; lowest routes found; machine-learned potential, ±0.5 kcal/mol)

R = methoxymethyl: COCCC=O.P → COCCCOP

R,barrier relative to R = H / kcal/mol,reaction energy / kcal/mol
tert-butyl,0,-19
chloromethyl,1,-18
H,0,-16
vinyl,-2,-20
fluoro,-3,-21
methoxymethyl,0,-17
cyclopropyl,0,-19
difluoromethyl,-1,-20
chloro,-3,-21
amino,-2,-19
(R = H: 62 kcal/mol)